Easiest reactions found, calculated (gas phase, no zero-point energy; products apart; ±0.6 kcal/mol)

Reactant: NC1NC/C(=C\O)N1
Product: N=CNC/C(N)=C\O
Barrier: 43.0 kcal/mol
Reaction energy: -2.2 kcal/mol

Reactant: NC1NC/C(=C\O)N1
Product: N/C=N/C/C(N)=C\O
Barrier: 48.8 kcal/mol
Reaction energy: -3.2 kcal/mol

Reactant: NC1NC/C(=C\O)N1
Product: N=CNCC(=N)CO
Barrier: 51.3 kcal/mol
Reaction energy: -6.5 kcal/mol

Reactant: NC1NC/C(=C\O)N1
Product: N.O/C=C1\CN=CN1
Barrier: 55.8 kcal/mol
Reaction energy: +5.2 kcal/mol

Reactant: NC1NC/C(=C\O)N1
Product: N/C=N/C(=C/O)CN
Barrier: 57.8 kcal/mol
Reaction energy: -4.0 kcal/mol